Calculated reaction energies (gas phase, electronic energies; products apart; closed-shell steps only; ±0.6 kcal/mol)

reactant: CC(=O)CCN=[N+]=[N-]
product: C=CC(C)=O.[N-]=[N+]=N
reaction energy: 17.8 kcal/mol

reactant: CC(=O)CCN=[N+]=[N-]
product: C=NCC(C)=O.N#N
reaction energy: -42.6 kcal/mol

reactant: CC(=O)CCN=[N+]=[N-]
product: CC(=O)C/C=N/N=N
reaction energy: 11.3 kcal/mol

reactant: CC(=O)CCN=[N+]=[N-]
product: C=C.CC(=O)N=[N+]=[N-]
reaction energy: 13.9 kcal/mol


reactant: C#CSC(=S)NC
product: C=C=S.CN=C=S
reaction energy: 2.9 kcal/mol

reactant: C#CSC(=S)NC
product: C#CS/C(S)=N\C
reaction energy: 17.1 kcal/mol

reactant: C#CSC(=S)NC
product: C#CS.CN=C=S
reaction energy: 18.7 kcal/mol

reactant: C#CSC(=S)NC
product: CNC(=S)C=C=S
reaction energy: -16.3 kcal/mol


reactant: CC(C)C(C)CNOCO
product: CC(C)C(C)C=N.OCO
reaction energy: -23.0 kcal/mol

reactant: CC(C)C(C)CNOCO
product: CC(C)C(C)NCOCO
reaction energy: -26.6 kcal/mol